Isomers by computed energy, kcal/mol (gas phase, no zero-point energy; best shapes found; machine-learned potential)

CC(=O)[C@@H]1C[C@H]1C  0.0
C/C=C/C=C(/C)O  2.9 ± 0.3
C/C=C/C=C(\C)O  3.5 ± 0.3
CC1=CC(C)(O)C1  14.5 ± 0.3
CC1=C[C@H](C)[C@H]1O  17.2 ± 0.3
C[C@H]1[C@@H]2[C@@H]1[C@@]2(C)O  33.7 ± 0.3

---

NC(=O)[C@@H](N)C[C@@H](S)Br  0.0
N/C(O)=C(\N)C(Br)CS  20.1 ± 0.6
N/C(O)=C(\N)CC(S)Br  21.7 ± 0.6
N/C(CC(S)Br)=C(\[NH3+])[O-]  37.2 ± 0.6

---

COC1C[SH+]N=C1[N-]O  0.0
COC(C)/C(N=O)=N/S  2.0 ± 2.1
COC(C)/C(N=S)=N/O  4.9 ± 2.1

---

CN(C)C(=O)CF  0.0
C/N=C(/CF)OC  20.7 ± 0.5
CN/C(=C/F)OC  32.6 ± 0.5

---

C=CC1=CCNC1=O  0.0
C=C=C1CCNC1=O  18.0 ± 0.6
C=C=C1CCN=C1O  28.4 ± 0.6
C#CC1=C(O)NCC1  38.3 ± 0.6
C#CC1=C([O-])[NH2+]CC1  54.7 ± 0.6
C#CC1=C([OH2+])[N-]CC1  109.4 ± 0.6

---

CO/C(C[N+](=O)[O-])=N\CN(C)C  0.0
CO/C(CON=O)=N\CN(C)C  2.0 ± 0.8
COC(/C=[N+](\[O-])O)=N\CN(C)C  11.8 ± 0.8
C=[N+]([O-])O/C(=N/CN(C)C)OC  18.5 ± 0.8
CO/C(CN=O)=N\C[N+](C)(C)[O-]  38.5 ± 0.8
COC12CN(ON1CN(C)C)O2  54.6 ± 0.8

---

COC/C(=N/COC(C)=O)OC  0.0
CO/C=C(\NCOC(C)=O)OC  5.0 ± 0.8
CO/C=C(/NCOC(C)=O)OC  12.9 ± 0.8

---

CO/C(CS(C)=O)=N/CC(C)=O  0.0
COC1(CS(C)=O)N=CC(C)O1  4.5 ± 0.8
CO/C(=C\[S+](C)O)[N-]CC(C)=O  22.8 ± 0.8
CO/C(=C/[S+](C)O)[N-]/C=C(/C)O  28.2 ± 0.8
[CH2-][S+](O)C/C(=N\CC(C)=O)OC  30.6 ± 0.8

---

CC/C(=N\CC(C)=O)OC  0.0
CC[C@@]1(OC)N=C[C@H](C)O1  1.1 ± 0.7
CCC1(OC)NC=C(C)O1  4.4 ± 0.7

---

C=C/C(=C/CC)C(C)=O  0.0
C=C/C(=C/C)C(=C)OC  19.7 ± 0.4
C=CC(C=C)=C(C)OC  22.6 ± 0.4
C=CC1=CCC1(C)OC  26.6 ± 0.4
C=CC1(C=C)CC1OC  34.9 ± 0.4